Lowest calculated barriers found (electronic energies, gas phase; products apart; from a machine-learned potential)

From CC(CN)OC(=O)N=S

| product | barrier (kcal/mol) | reaction energy (kcal/mol) |
|---|---|---|
| CC(=O)CN.O=C=NS | 32.1 ± 2.1 | -9.0 ± 2.1 |
| C[C@@H]1CN[C@](O)(N=S)O1 | 39.1 ± 2.1 | 2.7 ± 2.1 |
| C=CCN.O=C(O)N=S | 49.5 ± 2.1 | 21.3 ± 2.1 |

From CC(N)C/C=N/CO

| product | barrier (kcal/mol) | reaction energy (kcal/mol) |
|---|---|---|
| C=CNCO.CC=N | 43.2 ± 0.6 | 20.4 ± 0.6 |
| C=O.CC(N)CC=N | 48.0 ± 0.6 | 18.3 ± 0.6 |
| C/C=C/C=N/CO.N | 61.5 ± 0.6 | 11.7 ± 0.6 |
| C/C=C\C=N\CO.N | 62.4 ± 0.6 | 13.9 ± 0.6 |
| CC(N)/C=C\NCO | 71.0 ± 0.6 | 3.9 ± 0.6 |
| C=CC/C=N/CO.N | 73.8 ± 0.6 | 18.1 ± 0.6 |
| C/C=N/CO.CC=N | 98.9 ± 0.6 | 18.1 ± 0.6 |